Loss of carbon monoxide, calculated barrier (gas phase, electronic energies; closed-shell steps only; ±0.7 kcal/mol)

(barrier; kcal/mol)
COC(=O)[SiH2]OCCC#N>>CO[SiH2]OCCC#N.[C-]#[O+]  29.0
COC(=O)CO[SiH2]C(=O)O>>COC(=O)CO[SiH2]O.[C-]#[O+]  31.3
C#CCCO[SiH2]C(=O)O>>C#CCCO[SiH2]O.[C-]#[O+]  28.3
COC(=O)[SiH2]OCc1ccc(C)cc1>>CO[SiH2]OCc1ccc(C)cc1.[C-]#[O+]  30.2
COC(=O)[SiH2]OCCC(C)=O>>CO[SiH2]OCCC(C)=O.[C-]#[O+]  28.7
NSC1N=C(C=O)CO1>>NSC1N[C]CO1.[C-]#[O+]  66.9